Partners for C=NCSC: lowest computed barriers found (gas phase, electronic energies; relative to separate molecules; closed-shell steps only; ±0.6 kcal/mol)

| partner | products | barrier (kcal/mol) | reaction energy (kcal/mol) |
|---|---|---|---|
| formic acid | CSCNCOC=O | 7.8 | -15.7 |
| nitrone | CSCN1CON(C)C1 | 14.1 | -24.0 |
| furan | CSCN1C[C@H]2C=C[C@@H]1O2 | 23.7 | -5.2 |
| hydrogen cyanide | CS/C=N/CC=N | 36.1 | -16.7 |
| phenol | CSCN1C[C@H]2C=C[C@@H]1C(O)=C2 | 42.1 | 12.6 |
| hydroxylamine | CSCNCNO | 43.3 | -19.9 |
| methylborane | [BH3-]/[N+](=C\C)CSC | 49.9 | -29.8 |